Calculated reactions, lowest barriers found (gas phase, no zero-point energy; products apart; ±0.03 eV)

reactant: O=C(F)OP12=[NH+]C1([O-])N2
product: O=C=O.[O-]C12NP1(F)=[NH+]2
reaction energy: -0.90 eV
barrier: 1.19 eV

reactant: O=C(F)OP12=[NH+]C1([O-])N2
product: O=PNC(=O)NC(=O)F
reaction energy: -0.12 eV
barrier: 1.54 eV

reactant: O=C(F)OP12=[NH+]C1([O-])N2
product: N=C=O.N=POC(=O)F
reaction energy: 1.24 eV
barrier: 1.91 eV

reactant: O=C(F)OP12=[NH+]C1([O-])N2
product: O=C(F)NP12=[NH+]C1([O-])O2
reaction energy: -0.19 eV
barrier: 2.58 eV

reactant: O=C(F)OP12=[NH+]C1([O-])N2
product: O=C(F)OP12=NC1(O)N2
reaction energy: 0.83 eV
barrier: 2.68 eV